Calculated barriers (electronic energies, gas phase; relative to separate molecules; closed-shell steps only; ±0.7 kcal/mol)

reactant: N#CC/[CH:1]=C/C=C\[NH2:2]
product: N#CC[CH2:1]/C=C\C=[NH:2]
bonds: broken N2-H3; formed C1-H3
barrier: 30.9 kcal/mol

reactant: N#CC/[CH:1]=C/C=[CH:2]\N
product: N#CC[C@@H:1]1C=C[C@@H:2]1N
bonds: formed C1-C2
barrier: 54.0 kcal/mol

* * *

reactant: CCNSC[OH:3].O/[C:1](Cl)=[C:2](/F)Br
product: CCNSC[O:3][C@:1](O)(Cl)[C@@H:2](F)Br
bonds: broken O3-H4; formed C1-O3, C2-H4
barrier: 55.6 kcal/mol

* * *

reactant: C=C(C)[C:1]1(CCC)[O:2][CH2:3][S:4]1
product: C=C(C)[C:1](CCC)=[O:2].[CH2:3]=[S:4]
bonds: broken C1-S4, O2-C3
barrier: 39.2 kcal/mol

reactant: C=C(C)[C:1]1(CCC)[O:2][CH2:3][S:4]1
product: C=C(C)[C:1](CCC)=[S:4].[O:2]=[CH2:3]
bonds: broken C1-O2, C3-S4
barrier: 39.3 kcal/mol

* * *

reactant: C[C@@](N)(C=N)[N:4]1[C@@H:1](C)[O:2][CH2:3]1
product: CC(N)(C=N)/[N:4]=[CH:1]/C.[O:2]=[CH2:3]
bonds: broken C1-O2, C3-N4
barrier: 45.2 kcal/mol

reactant: C[C@@](N)(C=N)[N:4]1[C@@H:1](C)[O:2][CH2:3]1
product: CC(N)(C=N)[N:4]=[CH2:3].C[CH:1]=[O:2]
bonds: broken C1-N4, O2-C3
barrier: 46.8 kcal/mol

reactant: C[C@H]1OC[N:1]1[C@@:2](C)(C=N)[NH2:3]
product: CC1OC[NH:1]1.C[C:2](C=N)=[NH:3]
bonds: broken N1-C2, N3-H4; formed N1-H4
barrier: 59.8 kcal/mol

reactant: C[C@H:1]1OC[N:2]1[C@:3](C)(N)[CH:4]=[NH:5]
product: C[CH2:1]OC/[N:2]=[C:3](/C)N.[CH:4]#[N:5]
bonds: broken C1-N2, C3-C4, N5-H6; formed C1-H6
barrier: 76.0 kcal/mol

reactant: C[C@H]1OCN1[C@](C)([NH2:1])[CH:2]=[NH:3]
product: C[C@H]1OCN1[C@]1(C)[NH:1][C@H:2]1[NH2:3]
bonds: broken N1-H4; formed N1-C2, N3-H4
barrier: 76.7 kcal/mol